[R]CC(=O)C=C: calculated barriers against R (gas phase, no zero-point energy; closed-shell steps only; lowest routes found)

R = methoxycarbonyl: C=CC(=O)CC(=O)OC → COC(=O)C1CCC1=O

barrier, kJ/mol
C=CC(=O)CO → O=C1CCC1O: 297 ± 1
C=CC(=O)CC(=O)OC → COC(=O)C1CCC1=O: 320 ± 2
C=CC(=O)CC#N → N#CC1CCC1=O: 322 ± 2
C=CC(=O)CBr → O=C1CCC1Br: 327 ± 2
C=CC(=O)Cc1ccco1 → O=C1CCC1c1ccco1: 331 ± 2
C=CC(=O)CC(F)F → O=C1CCC1C(F)F: 344 ± 2